Calculated reaction path (gas phase, electronic energies; ±0.02 eV)

CN1CC(N)=C1Cl → C=C(N)/C(Cl)=N/C (ring opening)

14
reactant, positions in Å
C -0.248 1.731 -1.112
N -0.010 0.295 -1.041
C -0.946 -0.446 -0.119
C 0.259 -0.829 0.703
N 0.430 -1.647 1.808
C 1.019 -0.097 -0.119
Cl 2.680 0.254 -0.270
H -1.122 1.919 -1.733
H 0.615 2.202 -1.579
H -0.400 2.179 -0.122
H -1.656 0.219 0.371
H -1.462 -1.258 -0.629
H -0.195 -2.439 1.818
H 1.385 -1.950 1.927

14
transition state, 1.24 eV above the reactant
C -0.215 1.740 -1.393
N 0.012 1.096 -0.099
C 1.281 -0.424 0.357
C -0.002 -0.924 0.750
N -0.314 -1.991 1.587
C -0.795 0.036 0.191
Cl -2.483 -0.008 -0.152
H -0.326 1.032 -2.218
H -1.129 2.333 -1.328
H 0.614 2.412 -1.594
H 1.559 -0.430 -0.687
H 2.113 -0.395 1.059
H -0.869 -1.749 2.392
H 0.477 -2.559 1.837

14
product, -1.00 eV relative to the reactant
C -0.654 1.804 -1.647
N 0.139 0.864 -0.888
C 1.714 -0.568 1.036
C 0.428 -0.851 0.786
N -0.217 -2.020 1.185
C -0.366 0.092 -0.042
Cl -2.122 0.061 0.298
H -1.051 1.301 -2.529
H -1.489 2.207 -1.075
H -0.010 2.614 -1.978
H 2.157 0.321 0.623
H 2.322 -1.237 1.628
H -1.196 -1.906 1.388
H 0.265 -2.514 1.917

Changing bonds at start, saddle and product (Å; atoms numbered as listed): N2–C3 1.51, 2.03, 2.87


C=COCC(=C)C(C)=O → C=C(CCC=O)C(C)=O ([3,3] sigmatropic shift)

19
reactant, positions in Å
C -0.753 -1.540 -0.346
C -0.278 -0.661 0.543
C 1.187 -0.561 0.857
O 1.761 0.598 0.258
C 1.942 0.504 -1.085
C 2.144 1.573 -1.850
C -1.172 0.282 1.281
C -2.602 0.441 0.832
O -0.738 0.897 2.235
H -1.803 -1.596 -0.592
H -0.093 -2.236 -0.847
H 1.709 -1.458 0.509
H 1.339 -0.440 1.925
H 1.946 -0.503 -1.489
H 2.132 2.569 -1.437
H 2.341 1.438 -2.901
H -3.083 1.183 1.461
H -2.640 0.754 -0.211
H -3.137 -0.505 0.915

19
transition state, 1.18 eV above the reactant
C 0.669 -0.863 0.445
C -0.166 0.176 0.845
C 0.438 1.403 1.180
O 1.080 1.940 -0.414
C 1.851 1.017 -0.871
C 1.340 -0.139 -1.433
C -1.604 0.205 0.480
C -2.214 -1.030 -0.142
O -2.284 1.191 0.691
H 0.258 -1.796 0.087
H 1.650 -0.949 0.892
H 1.382 1.393 1.707
H -0.209 2.240 1.391
H 2.909 1.042 -0.591
H 2.025 -0.885 -1.815
H 0.348 -0.118 -1.860
H -1.725 -1.269 -1.088
H -3.268 -0.845 -0.317
H -2.096 -1.891 0.517

19
product, -0.73 eV relative to the reactant
C 0.806 -0.675 0.144
C -0.148 0.225 0.883
C 0.260 1.077 1.829
O 1.670 2.103 -1.890
C 1.903 1.138 -1.206
C 1.128 -0.150 -1.261
C -1.616 0.192 0.559
C -2.147 -0.995 -0.207
O -2.359 1.075 0.930
H 0.402 -1.684 0.063
H 1.732 -0.755 0.716
H 1.299 1.134 2.127
H -0.453 1.728 2.316
H 2.743 1.152 -0.485
H 1.754 -0.881 -1.781
H 0.234 0.012 -1.859
H -1.656 -1.089 -1.175
H -3.215 -0.873 -0.348
H -1.951 -1.915 0.347

Changing bonds at start, saddle and product (Å; atoms numbered as listed): C3–O4 1.42, 1.80, 4.11; C1–C6 4.51, 2.12, 1.53


Nc1ncoc1N → NC(=C=[NH2+])/N=C\[O-] (ring opening)

12
reactant, positions in Å
N -0.255 0.602 1.845
C 0.263 0.264 0.604
N 1.618 0.375 0.342
C 1.721 0.061 -0.907
O 0.571 -0.245 -1.523
C -0.390 -0.120 -0.519
N -1.732 -0.362 -0.771
H 0.380 0.382 2.595
H -1.171 0.214 2.001
H 2.620 0.013 -1.494
H -2.159 0.325 -1.376
H -1.909 -1.287 -1.134

12
transition state, 1.62 eV above the reactant
N -0.251 0.446 1.814
C 0.169 0.045 0.585
N 1.333 0.449 0.166
C 1.654 0.217 -1.158
O 0.876 0.114 -2.089
C -0.707 -0.945 -0.048
N -1.680 -0.462 -0.755
H 0.451 0.881 2.388
H -0.929 -0.124 2.288
H 2.737 0.176 -1.322
H -1.778 0.518 -0.997
H -2.320 -1.093 -1.209

12
product, 1.47 eV relative to the reactant
N -0.223 0.377 1.986
C 0.064 0.013 0.724
N 1.189 0.426 0.197
C 1.373 0.533 -1.146
O 0.524 0.791 -1.995
C -0.875 -1.011 0.208
N -1.387 -0.754 -0.956
H 0.428 0.972 2.466
H -0.862 -0.187 2.514
H 2.425 0.451 -1.438
H -1.100 0.050 -1.523
H -1.998 -1.437 -1.373

Bond lengths, start to saddle to product (Å; atoms in order): O5–C6 1.39, 2.79, 3.17